Isomers, calculated energies in kcal/mol (gas phase, no zero-point energy; best shapes found; from a machine-learned potential)

CCN1CC(=N)[C@@H](N)[C@H]1F  0.0
CCN1CC(=N)C(N)(F)C1  4.1 ± 0.7
CCN1C=C(N)C(N)(F)C1  4.2 ± 0.7
CC/N=C/C(N)=C(/F)CN  13.1 ± 0.7

CNC(=O)C(=S)Br  0.0
C/N=C(/O)C(=S)Br  16.1 ± 0.5
CN1C(=O)C1(S)Br  35.2 ± 0.5

N/C=C1/CCCN=C1O  0.0
NCC1=CCCN=C1O  7.2 ± 0.6
NCC1CC=CN=C1O  7.4 ± 0.6
NCC1=C(O)N=CCC1  14.4 ± 0.6
NCC1=C([O-])[NH+]=CCC1  35.7 ± 0.6

C=C1C(=O)C=NN1CC=O  0.0
C=C1N=NC=C1OCC=O  20.9 ± 0.7
C=COC1N=NC(=C)C1=O  26.0 ± 0.7
C=COC1=C([O-])C(=C)N=[NH+]1  28.0 ± 0.7
C=C1OC2=C(C)N=NC2O1  29.8 ± 0.7

OC[N+]#CCc1ccco1  0.0
C=C=CC(=O)CC#[N+]CO  26.4 ± 0.7
OCN=C=Cc1ccc[oH+]1  43.6 ± 0.7

C=C(C)N[SiH3]  0.0
CC(C)=N[SiH3]  0.9 ± 0.3
CC(=N)C[SiH3]  9.1 ± 0.3
C=C(N)C[SiH3]  13.6 ± 0.4